Easiest reactions found, calculated (gas phase, no zero-point energy; reactants and products apart; closed-shell steps only; from a machine-learned potential)

Reactant: CC1=NS[C@H]2N[C@@H]1CC2=N
Product: CC(=N)C1N=CC(C)=NS1
Barrier: 69.2 ± 2.1 kcal/mol
Reaction energy: 7.9 ± 0.7 kcal/mol

Reactant: CC1=NS[C@H]2N[C@@H]1CC2=N
Product: C=C1NS[C@H]2N[C@@H]1CC2=N
Barrier: 72.2 ± 0.7 kcal/mol
Reaction energy: 16.7 ± 0.7 kcal/mol

Reactant: CC1=NS[C@H]2N[C@@H]1CC2=N
Product: CC1=NSCNC1CC#N
Barrier: 95.5 ± 0.7 kcal/mol
Reaction energy: 1.0 ± 0.7 kcal/mol


Reactant: CS/C=C(\N)Cl
Product: CSC=C=N.Cl
Barrier: 49.6 ± 0.5 kcal/mol
Reaction energy: 25.8 ± 0.4 kcal/mol

Reactant: CS/C=C(\N)Cl
Product: C.N=C(Cl)C=S
Barrier: 62.5 ± 0.4 kcal/mol
Reaction energy: 18.7 ± 0.4 kcal/mol


Reactant: C=C(C)/C(=C\S)C(C)(C)OC
Product: COC(C)(C)C(C=S)=C(C)C
Barrier: 25.0 ± 0.8 kcal/mol
Reaction energy: 3.0 ± 0.8 kcal/mol

Reactant: C=C(C)/C(=C\S)C(C)(C)OC
Product: COC(C)(C)[C@]1(C=S)C[C@@H]1C
Barrier: 50.4 ± 2.2 kcal/mol
Reaction energy: 7.3 ± 0.8 kcal/mol

Reactant: C=C(C)/C(=C\S)C(C)(C)OC
Product: C=C(C)C(C=S)C(C)(C)OC
Barrier: 63.5 ± 0.8 kcal/mol
Reaction energy: 3.6 ± 0.8 kcal/mol


Reactant: N#CC(=S)OC1CS1
Product: N#CC(=O)SCC=S
Barrier: 30.4 ± 0.6 kcal/mol
Reaction energy: -9.9 ± 0.6 kcal/mol

Reactant: N#CC(=S)OC1CS1
Product: C=CSSC(=O)C#N
Barrier: 38.4 ± 0.6 kcal/mol
Reaction energy: -11.4 ± 0.6 kcal/mol

Reactant: N#CC(=S)OC1CS1
Product: N#CC(=S)SCC=O
Barrier: 39.4 ± 0.6 kcal/mol
Reaction energy: -11.3 ± 0.6 kcal/mol

Reactant: N#CC(=S)OC1CS1
Product: N#CC(=O)SC1CS1
Barrier: 46.3 ± 0.6 kcal/mol
Reaction energy: -10.3 ± 0.6 kcal/mol

Reactant: N#CC(=S)OC1CS1
Product: O=CCSN=C=C=S
Barrier: 61.8 ± 2.1 kcal/mol
Reaction energy: 32.6 ± 2.1 kcal/mol

Reactant: N#CC(=S)OC1CS1
Product: C=C(S)OC(=S)C#N
Barrier: 63.9 ± 2.1 kcal/mol
Reaction energy: 3.9 ± 0.6 kcal/mol

Reactant: N#CC(=S)OC1CS1
Product: N=C=C=S.O=C1CS1
Barrier: 79.6 ± 0.6 kcal/mol
Reaction energy: 51.1 ± 2.1 kcal/mol


Reactant: CCC1=CNCSC1O
Product: CC/C(C=O)=C/NCS
Barrier: 42.1 ± 0.7 kcal/mol
Reaction energy: 2.2 ± 0.6 kcal/mol

Reactant: CCC1=CNCSC1O
Product: C=N/C=C(/CC)C(O)S
Barrier: 51.9 ± 0.6 kcal/mol
Reaction energy: 14.8 ± 0.7 kcal/mol

Reactant: CCC1=CNCSC1O
Product: CCC(C=O)/C=[NH+]\C[S-]
Barrier: 62.3 ± 0.6 kcal/mol
Reaction energy: 33.2 ± 0.7 kcal/mol

Reactant: CCC1=CNCSC1O
Product: CC[C@]12CNCS[C@H]1O2
Barrier: 79.2 ± 0.6 kcal/mol
Reaction energy: 12.7 ± 0.6 kcal/mol


Reactant: N1=C2PON2O1.S=CN=S
Product: O=NC12PON1SN=CS2
Barrier: 3.6 ± 2.1 kcal/mol
Reaction energy: -91.9 ± 2.1 kcal/mol


Reactant: CN[C@H](CF)[C@](N)(O)OC
Product: CNC(CF)C(N)=O.CO
Barrier: 36.0 ± 0.7 kcal/mol
Reaction energy: -1.4 ± 0.7 kcal/mol

Reactant: CN[C@H](CF)[C@](N)(O)OC
Product: CNC(CF)C(=O)OC.N
Barrier: 43.7 ± 0.7 kcal/mol
Reaction energy: -2.3 ± 0.7 kcal/mol

Reactant: CN[C@H](CF)[C@](N)(O)OC
Product: CNC(CF)C(=N)OC.O
Barrier: 49.6 ± 0.7 kcal/mol
Reaction energy: 8.8 ± 0.7 kcal/mol

Reactant: CN[C@H](CF)[C@](N)(O)OC
Product: CNC(CF)C(=N)O.CO
Barrier: 50.9 ± 0.7 kcal/mol
Reaction energy: 9.3 ± 0.7 kcal/mol

Reactant: CN[C@H](CF)[C@](N)(O)OC
Product: C=C(NC)C(N)(O)OC.F
Barrier: 66.6 ± 0.7 kcal/mol
Reaction energy: 6.5 ± 0.7 kcal/mol

Reactant: CN[C@H](CF)[C@](N)(O)OC
Product: CNCCF.COC(=N)O
Barrier: 82.5 ± 0.7 kcal/mol
Reaction energy: 10.9 ± 0.7 kcal/mol


Reactant: N=C(N=C=O)/N=C1\BC1
Product: C=C(BN=C=O)N=C=N
Barrier: 11.6 ± 0.6 kcal/mol
Reaction energy: -67.5 ± 0.6 kcal/mol


Reactant: C=C(PCBr)[Si]1(Cl)CO1
Product: C=C([PH](=C)Br)[Si]1(Cl)CO1
Barrier: 47.9 ± 0.6 kcal/mol
Reaction energy: 12.2 ± 0.6 kcal/mol

Reactant: C=C(PCBr)[Si]1(Cl)CO1
Product: C=C(CPBr)[Si]1(Cl)CO1
Barrier: 56.5 ± 0.6 kcal/mol
Reaction energy: -14.8 ± 0.6 kcal/mol

Reactant: C=C(PCBr)[Si]1(Cl)CO1
Product: C/C(=P/CBr)[Si]1(Cl)CO1
Barrier: 59.6 ± 0.6 kcal/mol
Reaction energy: -0.9 ± 0.6 kcal/mol

Reactant: C=C(PCBr)[Si]1(Cl)CO1
Product: Cl[Si@]1([C@]2(CBr)CP2)CO1
Barrier: 68.3 ± 2.1 kcal/mol
Reaction energy: -4.3 ± 0.6 kcal/mol


Reactant: CO/C(=C(\C)SP)N(F)C=N
Product: COC1=C(C)S[PH2](F)N1C=N
Barrier: 12.0 ± 0.8 kcal/mol
Reaction energy: -69.5 ± 0.8 kcal/mol

Reactant: CO/C(=C(\C)SP)N(F)C=N
Product: CO/C(=N\C=N)C(C)=S.FP
Barrier: 16.1 ± 0.8 kcal/mol
Reaction energy: -40.6 ± 0.8 kcal/mol

Reactant: CO/C(=C(\C)SP)N(F)C=N
Product: CO/C(=N/C=N)C(C)(F)SP
Barrier: 19.8 ± 2.1 kcal/mol
Reaction energy: -58.5 ± 0.8 kcal/mol

Reactant: CO/C(=C(\C)SP)N(F)C=N
Product: CO/C(=N\C=N)C(C)(F)SP
Barrier: 27.6 ± 2.1 kcal/mol
Reaction energy: -53.4 ± 0.8 kcal/mol


Reactant: C[Si@H](C=C=S)[C@@H]1CN1O
Product: C=CN(O)[SiH](C)C=C=S
Barrier: 37.9 ± 2.1 kcal/mol
Reaction energy: -23.6 ± 0.6 kcal/mol

Reactant: C[Si@H](C=C=S)[C@@H]1CN1O
Product: C[SiH](C=C=S)C1=NC1.O
Barrier: 60.0 ± 0.7 kcal/mol
Reaction energy: -14.8 ± 0.6 kcal/mol


Reactant: C#Cc1cnn[nH]1
Product: C#Cc1cn[nH]n1
Barrier: 50.7 ± 0.5 kcal/mol
Reaction energy: -3.4 ± 0.5 kcal/mol

Reactant: C#Cc1cnn[nH]1
Product: C=C=C1C=NN=N1
Barrier: 77.1 ± 0.5 kcal/mol
Reaction energy: 19.9 ± 0.5 kcal/mol